Lowest calculated barriers found (gas phase, electronic energies; products apart; closed-shell steps only; from a machine-learned potential)

{
  "reactant": "C=C(NCC)/C(Cl)=C/C",
  "reactions_kj_mol": [
    {
      "product": "CCNC1=C(Cl)C(C)C1",
      "barrier": 167,
      "reaction_energy": 23,
      "error": 3,
      "type": "ring closure (ring of 4)"
    },
    {
      "product": "C/C=C(\\Cl)C(C)=N.C=C",
      "barrier": 228,
      "reaction_energy": 78,
      "error": 3,
      "type": "loss of ethylene"
    },
    {
      "product": "C/C=C(Cl)/C(C)=N\\CC",
      "barrier": 270,
      "reaction_energy": -6,
      "error": 3,
      "type": "[1,3] hydrogen shift"
    },
    {
      "product": "CC/N=C1\\CC1(Cl)CC",
      "barrier": 284,
      "reaction_energy": 85,
      "error": 9
    },
    {
      "product": "C=C/C(Cl)=C(\\C)NCC",
      "barrier": 302,
      "reaction_energy": -6,
      "error": 3,
      "type": "[1,5] hydrogen shift"
    },
    {
      "product": "C=CNC(=C)C(Cl)CC",
      "barrier": 308,
      "reaction_energy": -1,
      "error": 9
    },
    {
      "product": "C=C.C=C(N)/C(Cl)=C/C",
      "barrier": 336,
      "reaction_energy": 89,
      "error": 3,
      "type": "loss of ethylene"
    },
    {
      "product": "C=C1NCCC1(Cl)CC",
      "barrier": 420,
      "reaction_energy": -67,
      "error": 3
    }
  ]
}


{
  "reactant": "CC1CC(Cl)=C(Br)C1",
  "reactions_kj_mol": [
    {
      "product": "Cl[C@]12C[C@H](C[C@@H]1Br)C2",
      "barrier": 321,
      "reaction_energy": 38,
      "error": 9
    },
    {
      "product": "Cl[C@@H]1C[C@H]2C[C@]1(Br)C2",
      "barrier": 324,
      "reaction_energy": 39,
      "error": 9
    },
    {
      "product": "C[C@@H]1C[C@]2(Br)[C@H]1[C@@H]2Cl",
      "barrier": 356,
      "reaction_energy": 123,
      "error": 9
    },
    {
      "product": "C=C(Cl)/C(Br)=C\\CC",
      "barrier": 376,
      "reaction_energy": 83,
      "error": 2
    }
  ]
}